Loss of formaldehyde, calculated barrier and reaction energy (gas phase, electronic energies; products apart; closed-shell steps only; ±2 kJ/mol)

barrier, reaction energy in kJ/mol
CP(F)CN(C=O)CO | C=O.CP(F)C/N=C\O | 225 | +130
CC1(CO)N=CC1=O | C=O.CC1=NCC1=O | 231 | +77
CCC(C)OC(=O)CCO | C=C(O)OC(C)CC.C=O | 208 | +196
C/C=N\CC(C)CO | C/C=N\CCC.C=O | 399 | +95
C#CCP(C=C)OC | C#CC/P=C\C.C=O | 217 | +120